Loss of ethylene: 10 computed examples (electronic energies, gas phase; products apart; closed-shell steps only)

reaction energy, barrier in kJ/mol
- CCOC#CCC=O → C=C.O=C=CCC=O: -49 ± 1, 144 ± 1
- CCC(=O)C#CN=O → C=C.O=C=C=CN=O: 91 ± 9, 204 ± 2
- CCO/C=C(/C)OC=O → C=C.CC(C=O)OC=O: 38 ± 2, 209 ± 2
- C#CN(CC)CBr → C=C.C=C=NCBr: 54 ± 2, 210 ± 2
- CCP(C)/C=C/OC → C=C.COC/C=P\C: 154 ± 2, 243 ± 2
- C=CC(S)C(=C)CCC → C=C.C=CC(S)C(=C)C: 105 ± 3, 246 ± 3
- CCC(C)/C(C)=N/SC → C/C=C(\C)NSC.C=C: 149 ± 3, 260 ± 3
- CCC(CC)C(=O)F → C=C.CC/C=C(\O)F: 212 ± 2, 295 ± 2
- C=CC(C)(N)O → C=C.CC(N)=O: -4 ± 2, 313 ± 2
- C#CN(CC)CBr → C#CNCBr.C=C: 100 ± 2, 335 ± 2